[1,3] shift of a group, calculated barrier (gas phase, electronic energies; closed-shell steps only; from a machine-learned potential)

(barrier; kJ/mol)
- CN1C=CCCC1=O → C/N=C1/CCC=CO1: 411 ± 9
- COC(O)=C=CCl → C/C(=C/Cl)C(=O)O: 231 ± 2
- N/C=N\C(O)CF → NC(O)/N=C/CF: 281 ± 2
- CC(=O)C([O-])c1ccccc1 → CC(=O)C1/[C-]=C/C=C\C=C/O1: 470 ± 2
- CC(O)C#CN[SiH3] → CC(O)C([SiH3])=C=N: 195 ± 2